Substituent effects on [R]c1ccccn1 with phosphaethene ([4+2] cycloaddition), calculated (gas phase, no zero-point energy; relative to separate molecules; lowest routes found; from a machine-learned potential, ±3 kJ/mol)

R = trifluoromethyl: C=P.FC(F)(F)c1ccccn1 → FC(F)(F)C1=CC2C=CN1CP2

barrier, kJ/mol
C=P.FC(F)(F)c1ccccn1 → FC(F)(F)C1=CC2C=CN1CP2: 113
C=P.Fc1ccc(-c2ccccn2)cc1 → Fc1ccc(C2=CC3C=CN2CP3)cc1: 115
C=P.FCc1ccccn1 → FCC1=CC2C=CN1CP2: 118
C=P.c1ccc(C2CO2)nc1 → C1=CN2CP[C@@H]1C=C2[C@@H]1CO1: 120
C=P.Sc1ccccn1 → SC1=CC2C=CN1CP2: 121
C=P.Nc1ccccn1 → NC1=CC2C=CN1CP2: 128
C=P.CN(C)c1ccccn1 → CN(C)C1=CC2C=CN1CP2: 128
C=P.COc1ccccn1 → COC1=CC2C=CN1CP2: 134